Isomers by computed energy, kcal/mol (gas phase, no zero-point energy; best shapes found; machine-learned potential, ±0.6 kcal/mol)

COC(C)(Cl)CCBr  0
CCC(Br)(CCl)OC  0
COCC(C)(Cl)CBr  4
COC(C)(CCl)CBr  4